Calculated start, saddle point and product (electronic energies, gas phase; from a machine-learned potential, ±0.7 kcal/mol)

N=C1OC(F)CO/C1=C/O → NC1=C(C=O)OCC(F)O1 ([1,5] hydrogen shift)

Reactant (Å):
N 0.71 1.10 1.81
C 0.27 0.68 0.69
O 0.40 1.45 -0.43
C 0.00 0.93 -1.68
F 0.94 1.35 -2.58
C -0.05 -0.57 -1.68
O -0.90 -0.99 -0.64
C -0.39 -0.60 0.58
C -0.55 -1.41 1.65
O -0.17 -1.12 2.89
H 1.16 2.01 1.73
H -0.95 1.38 -1.95
H -0.46 -0.93 -2.62
H 0.97 -0.97 -1.55
H -1.05 -2.36 1.54
H 0.26 -0.23 2.85

Transition state (Å), 5.4 kcal/mol above it:
N 0.66 1.00 1.84
C 0.24 0.62 0.67
O 0.43 1.41 -0.40
C 0.00 0.92 -1.66
F 0.92 1.37 -2.56
C -0.05 -0.59 -1.70
O -0.90 -1.04 -0.67
C -0.41 -0.63 0.55
C -0.56 -1.40 1.69
O -0.16 -1.02 2.85
H 1.15 1.88 1.89
H -0.95 1.38 -1.90
H -0.46 -0.91 -2.65
H 0.97 -0.98 -1.57
H -1.05 -2.37 1.61
H 0.35 0.08 2.61

Product (Å), at -2.1 kcal/mol:
N 0.63 1.12 1.84
C 0.20 0.58 0.68
O 0.43 1.38 -0.38
C -0.02 0.92 -1.63
F 0.87 1.40 -2.54
C -0.04 -0.60 -1.68
O -0.88 -1.07 -0.66
C -0.42 -0.63 0.58
C -0.62 -1.49 1.70
O -0.30 -1.22 2.85
H 1.33 1.83 1.79
H -1.00 1.35 -1.84
H -0.44 -0.93 -2.64
H 0.98 -0.96 -1.56
H -1.11 -2.45 1.46
H 0.58 0.49 2.64

Bond lengths, start to saddle to product (Å; atoms in order): O10–H16 0.99, 1.23, 1.94; N1–H16 1.75, 1.24, 1.01